Easiest reactions found, calculated (electronic energies, gas phase; products apart; closed-shell steps only)

From C[C@@H](CO)CN[C@H](C)F
→ C/C=N/CC(C)CO.F: reaction energy 55 ± 3 kJ/mol   activation energy 187 ± 3 kJ/mol  (loss of hydrogen fluoride)
→ C=O.CCCNC(C)F: reaction energy 98 ± 3 kJ/mol   activation energy 392 ± 3 kJ/mol  (loss of formaldehyde)
→ C=NC(C)F.CCCO: reaction energy 107 ± 3 kJ/mol   activation energy 434 ± 3 kJ/mol

* * *

From CC#CC(C)(NC)NN
→ C=N.CC=C=C(C)NN: reaction energy 71 ± 3 kJ/mol   activation energy 202 ± 3 kJ/mol
→ C#CC.CN/C(C)=N/N: reaction energy 30 ± 3 kJ/mol   activation energy 202 ± 3 kJ/mol

* * *

From CN1C=NC(C)(Cl)N=C1
→ CC1=NC(Cl)N(C)C=N1: reaction energy -15 ± 3 kJ/mol   activation energy 58 ± 3 kJ/mol  ([1,3] shift of a group)
→ C#N.C/N=C/N=C(/C)Cl: reaction energy 128 ± 3 kJ/mol   activation energy 222 ± 3 kJ/mol  (retro-[4+2] cycloaddition)
→ CN1C=NC(CCl)N=C1: reaction energy 22 ± 3 kJ/mol   activation energy 258 ± 3 kJ/mol

* * *

From C#COC[C@@]1(N)NO[C@@]1(N)O
→ C#COCC(N)(NO)C(N)=O: reaction energy -96 ± 3 kJ/mol   activation energy 100 ± 3 kJ/mol
→ C#COCC(N)(NO)C(=N)O: reaction energy -41 ± 3 kJ/mol   activation energy 133 ± 3 kJ/mol

* * *

From C/C=C\C#CC[PH]#[N+][S-]
→ C/C=C\C#CC/P=N/S: reaction energy -63 ± 9 kJ/mol   activation energy 118 ± 9 kJ/mol  ([1,3] hydrogen shift)
→ C=CC=C=CC[PH]#[N+][S-]: reaction energy 9 ± 9 kJ/mol   activation energy 211 ± 9 kJ/mol  ([1,5] hydrogen shift)

* * *

From C=C1CC=C(CC)C1/C=N/S
→ CCC1=CC[C@@]2(C)[C@H](N=S)[C@@H]12: reaction energy 71 ± 9 kJ/mol   activation energy 186 ± 3 kJ/mol
→ CCC1=CC[C@@H]2C[C@]12/C=N/S: reaction energy 21 ± 3 kJ/mol   activation energy 247 ± 3 kJ/mol
→ CCC1=C[C@@H]2C[C@@H]2[C@H]1/C=N/S: reaction energy 29 ± 3 kJ/mol   activation energy 300 ± 9 kJ/mol

* * *

From C=NC1=C(C)N(C)C1
→ C=NC(=C)/C(C)=N/C: reaction energy -50 ± 2 kJ/mol   activation energy 130 ± 2 kJ/mol  (ring opening)
→ C=C1/C(=N\C)CN1C: reaction energy -13 ± 2 kJ/mol   activation energy 172 ± 2 kJ/mol  ([1,5] hydrogen shift)
→ CN1CC2=NCC21C: reaction energy 149 ± 2 kJ/mol   activation energy 225 ± 3 kJ/mol  (ring closure (ring of 4))
→ C=N[C-]1C[NH+](C)C1=C: reaction energy 169 ± 2 kJ/mol   activation energy 316 ± 2 kJ/mol  ([1,3] hydrogen shift)
→ C/N=C1\[C@@H]2N(C)[C@]12C: reaction energy 156 ± 2 kJ/mol   activation energy 327 ± 2 kJ/mol

* * *

From CN1CCSC1
→ C[NH+]1C[CH-]SC1: reaction energy 277 ± 2 kJ/mol   activation energy 310 ± 2 kJ/mol  (hydrogen shift)
→ C[N+]1(C[S-])CC1: reaction energy 194 ± 2 kJ/mol   activation energy 321 ± 2 kJ/mol  ([1,3] shift of a group)
→ C=CN(C)CS: reaction energy 54 ± 2 kJ/mol   activation energy 330 ± 9 kJ/mol
→ C=CS.C=NC: reaction energy 145 ± 2 kJ/mol   activation energy 347 ± 2 kJ/mol

* * *

From C=NCC(C)(N)CC
→ C=NC.CCC(C)=N: reaction energy 73 ± 2 kJ/mol   activation energy 216 ± 2 kJ/mol
→ CCC1(C)CNCN1: reaction energy -32 ± 2 kJ/mol   activation energy 231 ± 2 kJ/mol
→ C/C=C(\C)N.C=NC: reaction energy 92 ± 2 kJ/mol   activation energy 247 ± 2 kJ/mol
→ C=C(N)CC.C=NC: reaction energy 91 ± 2 kJ/mol   activation energy 252 ± 2 kJ/mol
→ C=N/C=C(\C)CC.N: reaction energy 49 ± 2 kJ/mol   activation energy 275 ± 2 kJ/mol  (loss of ammonia)
→ C=NCC(=C)CC.N: reaction energy 75 ± 2 kJ/mol   activation energy 296 ± 2 kJ/mol  (loss of ammonia)
→ C.C=NCC(=N)CC: reaction energy 60 ± 2 kJ/mol   activation energy 365 ± 9 kJ/mol  (loss of methane)
→ C=NCC(C)=N.CC: reaction energy 72 ± 2 kJ/mol   activation energy 417 ± 2 kJ/mol  (loss of ethane)

* * *

From O=NC1=C(Cl)OCO1
→ C=O.O=[N+]=C=C([O-])Cl: reaction energy 11 ± 2 kJ/mol   activation energy 127 ± 2 kJ/mol  (retro-[3+2] cycloaddition)
→ ClC12OCOC1=NO2: reaction energy 66 ± 2 kJ/mol   activation energy 155 ± 3 kJ/mol  (ring closure (ring of 4))
→ O=NC1(C(=O)Cl)CO1: reaction energy -1 ± 2 kJ/mol   activation energy 159 ± 9 kJ/mol  ([1,3] shift of a group)
→ O=COC(Cl)C#[N+][O-]: reaction energy -79 ± 2 kJ/mol   activation energy 296 ± 9 kJ/mol

* * *

From CC(O)NC(C)(C)CO
→ CC(C)(N)CO.CC=O: reaction energy 61 ± 3 kJ/mol   activation energy 150 ± 3 kJ/mol  (loss of acetaldehyde)
→ C/C=N/C(C)(C)CO.O: reaction energy 46 ± 3 kJ/mol   activation energy 229 ± 3 kJ/mol  (loss of water)
→ C/C=N\C(C)(C)CO.O: reaction energy 66 ± 3 kJ/mol   activation energy 234 ± 3 kJ/mol  (loss of water)
→ CC[C@@](C)(O)N[C@@H](C)O: reaction energy -26 ± 3 kJ/mol   activation energy 390 ± 3 kJ/mol
→ C=O.CC(C)NC(C)O: reaction energy 98 ± 3 kJ/mol   activation energy 405 ± 3 kJ/mol  (loss of formaldehyde)
→ C.CC(C)(CO)/N=C/O: reaction energy 38 ± 3 kJ/mol   activation energy 425 ± 3 kJ/mol  (loss of methane)
→ C.C/C(CO)=N/C(C)O: reaction energy 75 ± 3 kJ/mol   activation energy 453 ± 3 kJ/mol  (loss of methane)

* * *

From CSC#CCO
→ CS[C]/C=C\O: reaction energy 40 ± 2 kJ/mol   activation energy 247 ± 2 kJ/mol  ([1,2] hydrogen shift)
→ CC(=C=S)CO: reaction energy -67 ± 2 kJ/mol   activation energy 266 ± 9 kJ/mol  ([1,3] shift of a group)
→ C=[S+]/[C-]=C/CO: reaction energy 153 ± 2 kJ/mol   activation energy 286 ± 2 kJ/mol  ([1,4] hydrogen shift)
→ C=C=C(O)SC: reaction energy -5 ± 2 kJ/mol   activation energy 287 ± 2 kJ/mol  ([1,3] shift of a group)
→ CSC=C=CO: reaction energy -18 ± 2 kJ/mol   activation energy 318 ± 2 kJ/mol  ([1,3] hydrogen shift)
→ C#CSC.C=O: reaction energy 87 ± 2 kJ/mol   activation energy 319 ± 2 kJ/mol  (loss of formaldehyde)
→ CS/C=C1\CO1: reaction energy 26 ± 2 kJ/mol   activation energy 335 ± 2 kJ/mol